Calculated reactions, lowest barriers found (gas phase, no zero-point energy; products apart, ions in contact; closed-shell steps only)

reaction, barrier, reaction energy (eV)
CCC(Br)P(C)C -> CCC=P(C)(C)Br | 1.56 ± 0.02 | 0.28 ± 0.02
CCC(Br)P(C)C -> Br.C/C=C/P(C)C | 1.81 ± 0.02 | 0.89 ± 0.02
CCC(Br)P(C)C -> CCC(C)P(C)Br | 2.43 ± 0.03 | -0.62 ± 0.02
CCC(Br)P(C)C -> C=CP(C)C.CBr | 4.15 ± 0.02 | 1.18 ± 0.02
CC(C)CCC(Br)[Si](C)(C)C -> CC(C)CCC(C)[Si](C)(C)Br | 2.26 ± 0.03 | -1.08 ± 0.03
CC(C)CCC(Br)[Si](C)(C)C -> C.C=CCCC(Br)[Si](C)(C)C | 4.10 ± 0.09 | 0.96 ± 0.03
CC(C)CCC(Br)[Si](C)(C)C -> C=[Si](C)C.CC(C)CCCBr | 4.12 ± 0.03 | 2.33 ± 0.03
CCCC(Br)S(C)(=O)=O -> CCCC(Br)=S(C)(=O)O | 2.71 ± 0.03 | 2.09 ± 0.03
CCCC(Br)S(C)(=O)=O -> C=S(=O)(O)C(Br)CCC | 2.79 ± 0.03 | 1.99 ± 0.03
CCCC(Br)S(C)(=O)=O -> Br.CC/C=C/S(C)(=O)=O | 2.90 ± 0.03 | 0.81 ± 0.03
CCCC(Br)S(C)(=O)=O -> CCCC(C)S(=O)(=O)Br | 3.40 ± 0.03 | -0.26 ± 0.03
CCCC(Br)S(C)(=O)=O -> C=CC.CS(=O)(O)=CBr | 3.83 ± 0.03 | 3.16 ± 0.03
OCCCCC(S)Br -> Br.OCCCCC=S | 1.65 ± 0.02 | 0.79 ± 0.02
OCCCCC(S)Br -> OCCCC[CH-][SH+]Br | 1.84 ± 0.02 | 1.21 ± 0.02
OCCCCC(S)Br -> Br.OCCC/C=C/S | 1.93 ± 0.02 | 0.80 ± 0.03
OCCCCC(S)Br -> C=CCCC(S)Br.O | 3.14 ± 0.02 | 0.50 ± 0.02
OCCCCC(S)Br -> C=O.CCCC(S)Br | 4.03 ± 0.02 | 0.77 ± 0.02
FC(F)(F)OCCCBr -> Br.C=CCOC(F)(F)F | 2.69 ± 0.03 | 0.96 ± 0.03
FC(F)(F)OCCCBr -> C=CCBr.OC(F)(F)F | 2.88 ± 0.03 | 0.68 ± 0.03
FC(F)(F)OCCCBr -> FCCCBr.O=C(F)F | 3.11 ± 0.03 | 0.49 ± 0.03
FC(F)(F)OCCCBr -> C=CBr.COC(F)(F)F | 4.11 ± 0.09 | 1.22 ± 0.03
FC(F)(F)OCCCBr -> F.FC1(F)OCCC1Br | 4.30 ± 0.03 | 0.28 ± 0.03
CCC(Br)C(=O)OC -> Br.C/C=C\C(=O)OC | 2.58 ± 0.02 | 0.77 ± 0.03
CCC(Br)C(=O)OC -> COC(=O)C(C)CBr | 3.13 ± 0.03 | -0.08 ± 0.02
CCC(Br)C(=O)OC -> C=C.CO/C(O)=C\Br | 3.16 ± 0.02 | 2.51 ± 0.02
CCC(Br)C(=O)OC -> CC/C(Br)=C(\O)OC | 3.22 ± 0.02 | 1.24 ± 0.02
CCC(Br)C(=O)OC -> CC/C(Br)=C(/O)OC | 3.28 ± 0.02 | 1.09 ± 0.02
CCC(Br)C(=O)OC -> CCC(OC)C(=O)Br | 3.59 ± 0.03 | 0.61 ± 0.02
CCC(Br)C(=O)OC -> C=O.CCC(Br)[C]O | 4.67 ± 0.02 | 3.50 ± 0.02
CCC(Br)C(F)F -> CC[C@H](F)[C@H](F)Br | 2.70 ± 0.02 | 0.31 ± 0.02
CCC(Br)C(F)F -> Br.C/C=C/C(F)F | 2.73 ± 0.02 | 0.85 ± 0.02
CCC(Br)C(F)F -> Br.C/C=C\C(F)F | 2.82 ± 0.02 | 0.93 ± 0.02
CCC(Br)C(F)F -> Br.CCC=C(F)F | 2.99 ± 0.02 | 1.08 ± 0.02
CCC(Br)C(F)F -> CC/C(Br)=C\F.F | 3.10 ± 0.02 | 0.96 ± 0.02
CCC(Br)C(F)F -> CC/C(Br)=C/F.F | 3.13 ± 0.02 | 0.95 ± 0.02
CCC(Br)C(F)F -> CC(CBr)C(F)F | 3.55 ± 0.02 | -0.05 ± 0.02
CCC(Br)C(F)F -> F.F[C@H]1CC[C@H]1Br | 4.76 ± 0.02 | 1.03 ± 0.02
COCCCC(Br)C(F)(F)F -> COCCCC(F)C(F)(F)Br | 3.13 ± 0.03 | 0.58 ± 0.03
COCCCC(Br)C(F)(F)F -> C[O+]1CCCC1C(F)(F)F.[Br-] | 3.17 ± 0.03 | 1.84 ± 0.04
COCCCC(Br)C(F)(F)F -> COCCCC(Br)=C(F)F.F | 3.38 ± 0.03 | 1.34 ± 0.03
COCCCC(Br)C(F)(F)F -> C=CC(Br)C(F)(F)F.COC | 3.84 ± 0.09 | 1.19 ± 0.03
COCCCC(Br)C(F)(F)F -> C=O.CCCC(Br)C(F)(F)F | 3.84 ± 0.09 | 0.36 ± 0.03